Calculated barriers (gas phase, no zero-point energy; relative to separate molecules; closed-shell steps only; machine-learned potential)

product, barrier (kJ/mol)

Cl[C@@H]1[C@@H]2CP[C@H]12.O=C(F)F
OC(F)(F)P1C[C@H]2[C@@H](Cl)[C@H]21	153 ± 3  (addition)
FC(F)OP1C[C@H]2[C@@H](Cl)[C@H]21	191 ± 3  (addition)
FP1C[C@H]2[C@@H](Cl)[C@H]21.O=CF	215 ± 3
CSC(C[SiH3])(N=O)C(C)(C)C
C=S.CC(C)(C)/C(C[SiH3])=N/O	148 ± 3
C=C(C)C.CS/C(C[SiH3])=N/O	169 ± 3
CC(C)(F)C(Cl)C1CC1
C=C(C)C(Cl)C1CC1.F	256 ± 3  (loss of hydrogen fluoride)
CC(C)=C(Cl)C1CC1.F	262 ± 3  (loss of hydrogen fluoride)
CC(C)(F)C=C1CC1.Cl	282 ± 3  (loss of hydrogen chloride)
C=CCC(Cl)C(C)(C)F	292 ± 9
C[C@@H](C1CC1)[C@@](C)(F)Cl	305 ± 3
CN(O)C(F)CO
C=NC(F)CO.O	263 ± 2  (loss of water)
C/N=C(\F)CO.O	268 ± 2  (loss of water)
C=C(F)N(C)O.O	338 ± 2  (loss of water)
CF.OC/C=N/O	368 ± 2  (loss of fluoromethane)
NC1(Cl)C=N1.OC1=C(O)NC1
N[C@@]1(Cl)N[C@@H]1[C@@]1(O)NCC1=O	49 ± 3  (addition)
N[C@@]1(Cl)CN1[C@@]1(O)NC=C1O	144 ± 4  (addition)
CC(N)(O)S.NCC1=NC1=O
C[C@@](N)(S)O[C@@]1(CN)NC1=O	176 ± 3  (addition)